Loss of methanethiol, calculated (gas phase, electronic energies; products apart; closed-shell steps only; from a machine-learned potential, ±0.7 kcal/mol)

(barrier, reaction energy; kcal/mol)
CSN(C)/N=C(\O)CCl → C/N=N/C(=O)CCl.CS: 31.3, 15.2
CCCC(N)(CN)SC → CC/C=C(/N)CN.CS: 41.7, 20.7
CCCC(N)(CN)SC → CCCC(=N)CN.CS: 43.5, 18.6
CSC(C)(C)C(C)(C)C → C=C(C)C(C)(C)C.CS: 64.1, 20.2
CSC1(C)C[C@@H](C)[C@H](C)C1 → C=C1C[C@@H](C)[C@H](C)C1.CS: 66.0, 23.6
CCC[C@@](O)(CS)[C@H](N)F → CCCC(=O)C(N)F.CS: 92.2, 15.6